Easiest reactions found, calculated (gas phase, no zero-point energy; reactants and products apart; closed-shell steps only)

**CNC1(C(=S)C=O)CN1**
- C=[NH+]/C(NC)=C(/[S-])C=O: activation energy 22.1 ± 2.1 kcal/mol, energy change -12.0 ± 0.6 kcal/mol  (ring opening)
- CN/C(C=N)=C(/S)C=O: activation energy 25.8 ± 2.1 kcal/mol, energy change -26.0 ± 0.6 kcal/mol
- CNC1=NC1.OC=C=S: activation energy 51.8 ± 0.6 kcal/mol, energy change 42.0 ± 0.6 kcal/mol
- C/N=C1/CN1.OC=C=S: activation energy 59.4 ± 0.6 kcal/mol, energy change 47.5 ± 0.7 kcal/mol
**CC1(C)SN1N.CCCC(C)S**
- CC(C)=NN.CCCC(C)(S)S: activation energy 57.9 ± 2.2 kcal/mol, energy change -17.2 ± 0.8 kcal/mol